Calculated reaction energies (gas phase, no zero-point energy; products apart; machine-learned potential, ±0.6 kcal/mol)

{"reactant": "C1=C2C[SiH2]C=C2O1", "reactions_kcal_mol": [{"product": "O=CC1=C=C[SiH2]C1", "reaction_energy": 9.8, "type": "ring opening"}, {"product": "C#CC[SiH2]C=C=O", "reaction_energy": -15.3}, {"product": "C1=[SiH]CC2=C1OC2", "reaction_energy": 18.1, "type": "[1,5] hydrogen shift"}]}
{"reactant": "C=CC1=N[C@@H](O[C@H](C)N=C)N1", "reactions_kcal_mol": [{"product": "C=CC(=N)/N=C/OC(C)N=C", "reaction_energy": -17.4, "type": "ring opening"}, {"product": "C=CC#N.C=NC(C)OC=N", "reaction_energy": -8.6, "type": "retro-[2+2] cycloaddition"}, {"product": "C=C[C@]12CN=C(C)O[C@H](N1)N2", "reaction_energy": -20.4}]}